Lowest calculated barriers found (electronic energies, gas phase; reactants and products apart; closed-shell steps only; ±0.03 eV)

{"reactant": "CC1=NCC(C=O)=CC1", "reactions_ev": [{"product": "CC1=NC/C(=C/O)C=C1", "barrier": 3.14, "reaction_energy": 0.36, "type": "[1,5] hydrogen shift"}]}
{"reactant": "NC(N)OCS.S=C1C(Br)=NN2SN12", "reactions_ev": [{"product": "NC(N)OCSC1(S)C(Br)=NN2SN21", "barrier": 1.36, "reaction_energy": -0.54, "type": "addition"}]}
{"reactant": "C=C(C)OC(C)SC(N)=O", "reactions_ev": [{"product": "C=CSC(N)=O.CC(C)=O", "barrier": 2.13, "reaction_energy": 0.3, "type": "loss of acetone"}, {"product": "C=C(C)OC(C)SC(=N)O", "barrier": 2.31, "reaction_energy": 0.88, "type": "[1,3] hydrogen shift"}, {"product": "C=C(C)OC(C)S.N=C=O", "barrier": 2.4, "reaction_energy": 0.81, "type": "loss of isocyanic acid"}, {"product": "C[C@H]1COC(=N)S[C@@H](C)O1", "barrier": 3.21, "reaction_energy": 0.64}, {"product": "C=C1CO[C@H](N)S[C@@H](C)O1", "barrier": 3.48, "reaction_energy": 1.19}, {"product": "C=C1CO[C@H](N)S[C@H](C)O1", "barrier": 3.61, "reaction_energy": 1.24}, {"product": "C#CC.CC(O)SC(N)=O", "barrier": 3.69, "reaction_energy": 1.25}]}
{"reactant": "C=N[C@H]1C[C@H]2C[C@]1(N)[C@H]2C", "reactions_ev": [{"product": "C/N=C/C[C@H]1CC(=N)[C@H]1C", "barrier": 2.0, "reaction_energy": 0.22}, {"product": "C=N[C@H]1C[C@H](CC)CC1=N", "barrier": 3.65, "reaction_energy": -0.52}, {"product": "C=N[C@H]1C[C@@H](C)[C@H](C)C1=N", "barrier": 3.65, "reaction_energy": -0.65}]}
{"reactant": "CCC(CC)/C(C)=N/CN", "reactions_ev": [{"product": "C=C([N-]C[NH3+])C(CC)CC", "barrier": 1.87, "reaction_energy": 1.83, "type": "[1,5] hydrogen shift"}, {"product": "C=N.CCC(CC)C(C)=N", "barrier": 2.42, "reaction_energy": 0.75}, {"product": "C=C.CC/C=C(\\C)NCN", "barrier": 2.56, "reaction_energy": 1.24, "type": "loss of ethylene"}, {"product": "CCC(CC)=C(C)NCN", "barrier": 2.99, "reaction_energy": 0.18, "type": "[1,3] hydrogen shift"}]}
{"reactant": "C=C(O)NNC.ON1CNSC1", "reactions_ev": [{"product": "CNNC(C)=O.ON1CNSC1", "barrier": 0.8, "reaction_energy": -1.03}]}